Calculated reactions, lowest barriers found (gas phase, electronic energies; relative to separate molecules; products apart, ions in contact; closed-shell steps only; from a machine-learned potential)

Reactions of OC1C=NC(=S)CN1

| product | barrier (kcal/mol) | reaction energy (kcal/mol) |
|---|---|---|
| NCC(=S)/N=C\C=O | 40 ± 1 | 7 ± 1 |
| OC1=[NH+]CC([S-])=NC1 | 42 ± 1 | 14 ± 1 |
| O.S=C1CN=CC=N1 | 54 ± 1 | 9 ± 1 |
| S[C@@]12CN[C@@H](C=N1)O2 | 55 ± 1 | 5 ± 1 |
| C=NC(O)CN=C=S | 59 ± 1 | -3 ± 1 |
| OC1CN=C([S-])C=[NH+]1 | 59 ± 1 | 11 ± 1 |
| [C-]#[N+]C(=S)CNC=O.[H][H] | 82 ± 1 | 32 ± 1 |

* * *

Reactions of COC1CCNN1C

| product | barrier (kcal/mol) | reaction energy (kcal/mol) |
|---|---|---|
| C=NC(CCN)OC | 71 ± 1 | -11 ± 1 |
| COC1CNN(C)C1 | 96 ± 1 | 3 ± 1 |

* * *

Reactions of CN(C)/C=N\S.ON1NN1NP

| product | barrier (kcal/mol) | reaction energy (kcal/mol) |
|---|---|---|
| CN(C)/C=N\S.NN(N=O)NP | 11 ± 1 | -30 ± 1 |
| CN(C)/C=N\S.O=NNNNP | 14 ± 1 | -28 ± 1 |

* * *

Reactions of C[C@@H]1NO[C@H]2C[C@@]12O

| product | barrier (kcal/mol) | reaction energy (kcal/mol) |
|---|---|---|
| C[C@@H]1N[C@]1(O)CC=O | 29 ± 2 | -41 ± 1 |
| C[C@@H]1N[C@@]1(O)CC=O | 33 ± 2 | -41 ± 1 |
| C[C@@H]1NO[C@@H](C)C1=O | 58 ± 2 | -28 ± 1 |
| CC1NOCCC1=O | 70 ± 1 | -28 ± 1 |
| CC(NO)C1(O)C=C1 | 75 ± 1 | 25 ± 1 |
| CCNOC1CC1=O | 95 ± 1 | 20 ± 1 |

* * *

Reactions of N[C@@H]1C[C@@H]2O[C@@]1(O)S2

| product | barrier (kcal/mol) | reaction energy (kcal/mol) |
|---|---|---|
| NC(CC=S)C(=O)O | 17 ± 1 | -22 ± 1 |
| NC(CC=O)C(O)=S | 19 ± 1 | -17 ± 1 |

* * *

Reactions of C/N=C(\C)OC.OC(S)C#CS

| product | barrier (kcal/mol) | reaction energy (kcal/mol) |
|---|---|---|
| C/[NH+]=C(\C)OC.OC(S)C#C[S-] | -5 ± 1 | -9 ± 1 |

* * *

Reactions of C=C=C=C(N)N.NSOC(=O)O

| product | barrier (kcal/mol) | reaction energy (kcal/mol) |
|---|---|---|
| C=C=C(OC(O)OSN)C(=N)N | 71 ± 1 | -2 ± 1 |

* * *

Reactions of N=C(S)NCN

| product | barrier (kcal/mol) | reaction energy (kcal/mol) |
|---|---|---|
| NCNC(N)=S | 27 ± 1 | -13 ± 1 |
| N=C([S-])[NH2+]CN | 33 ± 1 | 14 ± 1 |
| C=N.N=C(N)S | 37 ± 1 | 21 ± 1 |
| N=C=NCN.S | 53 ± 1 | 22 ± 1 |